Isomers, calculated energies in kJ/mol (electronic energies, gas phase; best shapes found; ±4 kJ/mol)

| isomer | energy |
|---|---|
| C/C=C(/c1ccncc1)S(C)=O | 0 |
| C=CC(c1ccncc1)S(C)=O | 9 |
| C=C[C-](c1ccncc1)[S+](C)O | 99 |
| C=CC1(S(C)=O)C2C=CN=CC21 | 147 |